[4+2] cycloaddition, calculated barrier and reaction energy (gas phase, no zero-point energy; relative to separate molecules; from a machine-learned potential, ±0.04 eV)

barrier, reaction energy in eV
C#CC(=C)C#N.N#CC(=O)CS>>C#CC1=C=NC(C(=O)CS)=NC1  1.61  1.00
C=C1N=CN=N1.FC1C=CON1>>F[C@H]1NO[C@@H]2CC3=N[C@H](N=N3)[C@H]12  1.34  0.43
C1=NCSN=N1.CC1(Cl)C=NC1>>C[C@]1(Cl)CN2[C@H]1N1N=CN2CS1  1.52  0.01
FC1=CN=NC1.FN1CC1=S>>FN1C[C@]12SN1C[C@]2(F)C=N1  0.61  -1.17
C/C=C/C=S.FCC1C=CC1>>C[C@H]1C=CS[C@@H]2[C@H](CF)C[C@@H]21  0.47  -1.89
C/C(F)=C\O.C=C1C=CN1>>C[C@]1(F)CC2=C[C@@H](N2)[C@@H]1O  1.40  -0.34